Calculated relative energies of isomers, kJ/mol (gas phase, no zero-point energy; best shapes found)

NB(F)CCC=C=C=C=O  0
NB1CC/C=C(/F)C#CO1  97 ± 3
NB1CCC1C(F)=C=C=O  147 ± 3
NBC/C=C\C(F)=C=C=O  155 ± 3
CCC(B=N)C(F)=C=C=O  184 ± 3
NB1CC/C=C(\F)C#CO1  283 ± 3

CCC(=S)CC(C)=O  0
C[C@@H]1C(=S)C[C@]1(C)O  64 ± 2
CC1=C(S)CC1(C)O  72 ± 2
C[C@@H]1C(S)=C[C@]1(C)O  90 ± 2

CBOC(C)F  0
C/C=[O+]/[BH-](C)F  3 ± 2
C[BH2-]/[O+]=C(\C)F  156 ± 2

CN1CNC=C2OCC=C21  0
C=NCc1occc1NC  21 ± 3
C=N/C=C1/OCC=C1NC  24 ± 3
C=CC(=[NH+]\C)/C([O-])=C\N=C  117 ± 3

C=C/C(C=C=O)=C/C  0
CC=C=CCC=C=O  75 ± 2
C#CO/C(C=C)=C\C  180 ± 1
C=[C-][O+]=C(C=C)C=C  295 ± 8
C=C[C@@]12O[C][C@@H]1[C@@H]2C  323 ± 1

C[C@@]1(F)CCN=N[C@@]1(C)C#N  0
C[C@@]12N=N[C@@H](C[C@@]1(C)F)C2=N  10 ± 3
C=C(F)CC/N=N\C(C)=C=N  205 ± 3

C[C@@H](CO)[C@@H]1C/C1=C/N  0
C#C[C@@H](N)C[C@@H](C)CO  6 ± 3
C=C1N[C@H]1C[C@@H](C)CO  25 ± 3

CO[C@H](C)N1SCC[C@@H]1O  0
CON1[C@H](C)SCC[C@@H]1O  79 ± 3
CONC(C)SCCC=O  140 ± 3

O=CCN(O)/C(F)=C/S  0
O=CCN(O)/C(F)=C\S  3 ± 3
C=COC(S)/C(F)=N/O  4 ± 3
C=CO/C(S)=C(\F)NO  56 ± 3

CC1N=CCCN1  0
C/C=N/CCC=N  46 ± 2
C/C=N/C=C\CN  57 ± 2
C/C=N\CCC=N  61 ± 2
C=CNCCC=N  70 ± 2
[C-]#[N+]C(C)NCC  75 ± 2
C=C/N=C\CCN  81 ± 2